Isomers, calculated energies in kcal/mol (electronic energies, gas phase; best shapes found)

C=NC1=CN=CCC1 < C=[N+]=C1CCC=C1[NH-] < C=NC1=C2NC2CC1 < C=NC1=C2[NH2+]C2C[CH-]1 < C1CC2[C-]3C1=NC[NH+]32
0, 37 ± 2, 58 ± 1, 63 ± 1, 73 ± 1

---

C/C(C=O)=C\CS < C/C(C=O)=C/CS < CC1=COC1CS
0, 1 ± 1, 25 ± 1

---

O/N=C/CC1C=N1 ≈ O/N=C\CC1C=N1 < C=CN(O)C1C=N1
0, 0, 15 ± 1

---

N=C1CO/C(=C\O)O1 < COC(C=O)OC#N < CO/C(=C\O)OC#N < COC1(C=O)OC1=N
0, 13 ± 1, 21 ± 1, 23 ± 1

---

C=C1SC(N)CN1C < CC(=S)N(C)/C=C/N < C=C(S)N(C)/C=C/N < CN1[C@@H](C=N)[C@]1(C)S < C[N+]1=C(S)CC(N)[CH-]1 ≈ C=C([S-])/[N+](C)=C\CN < C=C([S-])[NH+](C)/C=C/N
0, 3 ± 1, 21 ± 1, 25 ± 1, 32 ± 1, 32 ± 1, 38 ± 1

---

C=C(C)/N=C1\CCC(O)=C1C < C=C(C)/N=C(\CC)C(C)=C=O < CC1=C(O)CCC1N=C1CC1
0, 16 ± 1, 33 ± 1

---

CCC(C)(Br)C(C)=S < C/C(Br)=C(\C)C(C)S < C/C=C(/C)C(C)(S)Br
0, 7 ± 1, 8 ± 1

---

C=N/C=C\C(=C)N < C=N/C=C/C(=C)N ≈ [C-]#[N+]CCC(=C)N < C=C(N)C1C=NC1 < N=C1C[C@@H]2NC[C@H]12
0, 1 ± 1, 1 ± 1, 10 ± 1, 18 ± 1

---

O=C=CC(=S)/C=C/F < O=C=C=C1CC(F)S1 < O=C=C=C(F)CC=S < [O+]#CC#CCC(F)[S-]
0, 13 ± 1, 20 ± 1, 66 ± 2

---

C=C(C)/C(C)=C\C=O < C=C(C)C(C)=C=CO < C#C/C(C)=C(/C)CO < CC1=C(C=O)C1(C)C
0, 22 ± 1, 25 ± 1, 30 ± 1